Calculated reaction path (electronic energies, gas phase; machine-learned potential, ±0.6 kcal/mol)

COC(=O)C1=NPCC1 → COC(=O)C1CCP=N1 ([1,3] hydrogen shift)

Reactant (Å):
C 2.73 1.01 -1.21
O 1.49 0.72 -0.55
C 0.96 -0.47 -0.89
O 1.44 -1.22 -1.69
C -0.33 -0.69 -0.13
N -0.79 -1.88 -0.05
P -2.28 -1.92 0.86
C -2.39 -0.07 0.99
C -1.00 0.44 0.61
H 2.58 1.03 -2.29
H 3.03 1.99 -0.85
H 3.47 0.26 -0.97
H -1.65 -2.17 2.11
H -3.13 0.26 0.27
H -2.71 0.25 1.98
H -1.03 1.35 0.01
H -0.39 0.66 1.49

Transition state (Å), 65 kcal/mol above it:
C 2.72 0.26 -1.45
O 1.38 0.43 -0.96
C 0.85 -0.68 -0.44
O 1.40 -1.73 -0.32
C -0.58 -0.37 -0.05
N -1.54 -0.79 -1.00
P -2.16 -1.45 0.36
C -2.35 0.19 1.33
C -1.06 0.83 0.80
H 2.74 -0.52 -2.22
H 3.00 1.22 -1.87
H 3.38 -0.02 -0.64
H -0.63 -1.30 0.94
H -3.27 0.69 1.03
H -2.34 0.05 2.41
H -1.20 1.69 0.15
H -0.36 1.07 1.60

Product (Å), at 1 kcal/mol:
C 1.82 0.58 -2.27
O 0.73 0.22 -1.41
C 1.08 -0.52 -0.35
O 2.21 -0.85 -0.10
C -0.11 -0.84 0.52
N -1.19 -1.45 -0.26
P -2.64 -1.02 0.19
C -2.12 0.13 1.56
C -0.65 0.41 1.24
H 2.30 -0.32 -2.66
H 1.38 1.16 -3.07
H 2.56 1.16 -1.72
H 0.24 -1.59 1.24
H -2.73 1.02 1.61
H -2.24 -0.41 2.50
H -0.59 1.25 0.56
H -0.06 0.63 2.12

Changing bonds at start, saddle and product (Å; atoms numbered as listed): P7-H13 1.42, 1.65, 3.11; C5-H13 2.99, 1.36, 1.09